Calculated barriers (gas phase, no zero-point energy; machine-learned potential, ±3 kJ/mol)

# CC/C(C)=C(C)\N=C\S
1. CC/C(C)=C(/C)NC=S; barrier 118 kJ/mol
2. CC[C@@]1(C)C(C)=N[C@H]1S; barrier 150 kJ/mol
3. C=C(C)/C(C)=N\C(C)S; barrier 285 kJ/mol
4. CC1=N[C@@H](S)CC[C@@H]1C; barrier 358 kJ/mol

# O=S(=O)(O)OCCF
1. O=S(=O)([O-])[OH+]CCF; barrier 161 kJ/mol
2. O=S(=O)=O.OCCF; barrier 170 kJ/mol
3. C=CF.O=S(=O)(O)O; barrier 215 kJ/mol
4. C=COS(=O)(=O)O.F; barrier 287 kJ/mol